Computed reactions and their energies (gas phase, no zero-point energy; reactants and products apart; closed-shell steps only; from a machine-learned potential)

reactant: FC[C@@]12CCN=C1[SiH2][C@@H](F)O2
product: [C-]#[N+]CCC(=C)OC(F)[SiH2]F
reaction energy: -16 ± 1 kcal/mol

reactant: FC[C@@]12CCN=C1[SiH2][C@@H](F)O2
product: F.FCC12CCN=C1[SiH]=CO2
reaction energy: 34 ± 1 kcal/mol

reactant: FC[C@@]12CCN=C1[SiH2][C@@H](F)O2
product: OC(F)[SiH2]C1=NCC/C1=C\F
reaction energy: -3 ± 1 kcal/mol

reactant: FC[C@@]12CCN=C1[SiH2][C@@H](F)O2
product: OC(F)[SiH2]C1=NCC=C1CF
reaction energy: -5 ± 1 kcal/mol

reactant: FC[C@@]12CCN=C1[SiH2][C@@H](F)O2
product: OC(F)[SiH2]C1=C(CF)CC=N1
reaction energy: -4 ± 1 kcal/mol

reactant: FC[C@@]12CCN=C1[SiH2][C@@H](F)O2
product: CF.FC1OC2=C(N=CC2)[SiH2]1
reaction energy: 21 ± 1 kcal/mol

reactant: FC[C@@]12CCN=C1[SiH2][C@@H](F)O2
product: OC1(CF)CCN=C1/[SiH]=C/F
reaction energy: 28 ± 1 kcal/mol

reactant: NC/C(N)=C(/O)F
product: NC/C([NH3+])=C(/[O-])F
reaction energy: 8 ± 1 kcal/mol

reactant: NC/C(N)=C(/O)F
product: C=C(N)C(=O)F.N
reaction energy: -10 ± 1 kcal/mol

reactant: NC/C(N)=C(/O)F
product: F.NCC(N)=C=O
reaction energy: 17 ± 1 kcal/mol

reactant: NC/C(N)=C(/O)F
product: N[C@@]1([C@@H](O)F)CN1
reaction energy: 5 ± 1 kcal/mol

reactant: C/C=C1\COPCC1(C)C
product: C/C=C(\CO)C(C)(C)C=P
reaction energy: 29 ± 1 kcal/mol

reactant: C/C=C1\COPCC1(C)C
product: CCC12COP1CC2(C)C
reaction energy: 6 ± 1 kcal/mol

reactant: C/C=C1\COPCC1(C)C
product: C/C=C(\C=O)C(C)(C)CP
reaction energy: 16 ± 1 kcal/mol

reactant: C[C@@]1(O)C=C(C#N)[C@@H](F)CO1
product: CC(=O)/C=C(/C#N)C(F)CO
reaction energy: 8 ± 1 kcal/mol

reactant: C[C@@]1(O)C=C(C#N)[C@@H](F)CO1
product: C/C(O)=C/C(C#N)=C/F.C=O
reaction energy: 34 ± 1 kcal/mol

reactant: C[C@@]1(O)C=C(C#N)[C@@H](F)CO1
product: C=C1C=C(C#N)C(F)CO1.O
reaction energy: 16 ± 1 kcal/mol

reactant: C[C@@]1(O)C=C(C#N)[C@@H](F)CO1
product: C[C@]12OC[C@H](F)[C@H](C#N)[C@H]1O2
reaction energy: 14 ± 1 kcal/mol

reactant: C[C@@]1(O)C=C(C#N)[C@@H](F)CO1
product: C=C(C#N)C(F)COC(C)=O
reaction energy: -4 ± 1 kcal/mol

reactant: C[C@@]1(O)C=C(C#N)[C@@H](F)CO1
product: CC1=C=C(C#N)C(F)CO1.O
reaction energy: 56 ± 1 kcal/mol

reactant: C[C@@]1(O)C=C(C#N)[C@@H](F)CO1
product: C.N#CC1=CC(=O)OCC1F
reaction energy: 5 ± 1 kcal/mol

reactant: FC1C=NCC1.N#CC(N)C#N
product: N#C[C@@H](N)/C=N/[C@@H]1N=CC[C@@H]1F
reaction energy: -12 ± 1 kcal/mol

reactant: N#CCCF.NCCOCS
product: N=C(CCF)SCOCCN
reaction energy: -8 ± 1 kcal/mol

reactant: N#CCCF.NCCOCS
product: N=C(CCF)NCCOCS
reaction energy: -13 ± 1 kcal/mol

reactant: N#CCCF.NCCOCS
product: NCCO/C(CCF)=N\CS
reaction energy: -9 ± 1 kcal/mol

reactant: N#CCCF.NCCOCS
product: N=C(CCF)C(CN)OCS
reaction energy: -10 ± 1 kcal/mol

reactant: B[C@@]1(C(=O)CC)N[C@@H]1C
product: BC(/[NH+]=C\C)=C(\[O-])CC
reaction energy: 0 ± 1 kcal/mol

reactant: B[C@@]1(C(=O)CC)N[C@@H]1C
product: B/C(NC=C)=C(/O)CC
reaction energy: -5 ± 1 kcal/mol

reactant: B[C@@]1(C(=O)CC)N[C@@H]1C
product: BN1[C@H](C)[C@@H]1C(=O)CC
reaction energy: -23 ± 1 kcal/mol

reactant: B[C@@]1(C(=O)CC)N[C@@H]1C
product: B/C(NC=C)=C(\O)CC
reaction energy: -2 ± 1 kcal/mol

reactant: B[C@@]1(C(=O)CC)N[C@@H]1C
product: B[C@@]1(/C(O)=C/C)N[C@@H]1C
reaction energy: 11 ± 1 kcal/mol

reactant: CCCO[C@@](F)(S)[C@@H](C)O
product: CCCOC(=S)C(C)O.F
reaction energy: 2 ± 1 kcal/mol

reactant: CCCO[C@@](F)(S)[C@@H](C)O
product: CC(O)C(F)=S.CCCO
reaction energy: 18 ± 1 kcal/mol

reactant: CCCO[C@@](F)(S)[C@@H](C)O
product: CCCO/C(S)=C(/C)O.F
reaction energy: 14 ± 1 kcal/mol

reactant: CCCO[C@@](F)(S)[C@@H](C)O
product: C=CC.C[C@@H](O)[C@](O)(F)S
reaction energy: 16 ± 1 kcal/mol

reactant: CCCO[C@@](F)(S)[C@@H](C)O
product: C=CC(F)(S)OCCC.O
reaction energy: 19 ± 1 kcal/mol

reactant: CCCO[C@@](F)(S)[C@@H](C)O
product: CCCOC(F)=S.CCO
reaction energy: 14 ± 1 kcal/mol

reactant: CN1O[C@@H]2C=N[C@H]1S2
product: CN([O-])C1N=CC=[S+]1
reaction energy: 18 ± 2 kcal/mol

reactant: CN1O[C@@H]2C=N[C@H]1S2
product: C=N[C@H]1N=C[C@@H](O)S1
reaction energy: -37 ± 1 kcal/mol

reactant: CN1O[C@@H]2C=N[C@H]1S2
product: [C-]#[N+]C1SCON1C
reaction energy: 11 ± 1 kcal/mol

reactant: CN1[C@@H]2OC[C@@]21Br
product: C/N=C1\COC1Br
reaction energy: -22 ± 1 kcal/mol

reactant: CN1[C@@H]2OC[C@@]21Br
product: C=C(Br)N(C)C=O
reaction energy: -49 ± 1 kcal/mol

reactant: CN1[C@@H]2OC[C@@]21Br
product: C/N=C/C1(Br)CO1
reaction energy: -18 ± 1 kcal/mol

reactant: CN1[C@@H]2OC[C@@]21Br
product: C=N[C@@H]1OC[C@H]1Br
reaction energy: -23 ± 1 kcal/mol

reactant: CN1[C@@H]2OC[C@@]21Br
product: COCC1(Br)C=N1
reaction energy: -3 ± 1 kcal/mol

reactant: CN(C)C(Br)N(C)O
product: CN(C)C(O)N(C)Br
reaction energy: -10 ± 1 kcal/mol

reactant: CN(C)C(Br)N(C)O
product: C/N=C(\Br)N(C)C.O
reaction energy: -28 ± 1 kcal/mol

reactant: CN(C)C(Br)N(C)O
product: CN(C)CBr.CN=O
reaction energy: 23 ± 1 kcal/mol

reactant: CC#COCC(C)N
product: C=C(C)N.CC=C=O
reaction energy: -18 ± 1 kcal/mol

reactant: CC#COCC(C)N
product: CC(=C=O)CC(C)N
reaction energy: -37 ± 1 kcal/mol

reactant: CC#COCC(C)N
product: C/C=C1\NC(C)CO1
reaction energy: -39 ± 1 kcal/mol

reactant: CC#COCC(C)N
product: C=C(C)N.CC#CO
reaction energy: 11 ± 1 kcal/mol

reactant: CC#COCC(C)N
product: CC#COC(N)CC
reaction energy: -8 ± 1 kcal/mol

reactant: CC#COCC(C)N
product: C[C@@H]1[C]OC[C@H](N)C1
reaction energy: 9 ± 1 kcal/mol

reactant: CC#COCC(C)N
product: CC#CO[CH-]C(C)[NH3+]
reaction energy: 66 ± 1 kcal/mol